Easiest reactions found, calculated (electronic energies, gas phase; reactants and products apart; from a machine-learned potential)

**COCC(O)C(=O)F**

| product | reaction energy (kcal/mol) | barrier (kcal/mol) | kind |
|---|---|---|---|
| COCC=O.F.[C-]#[O+] | 23.8 ± 0.6 | 49.0 ± 0.6 |  |
| C=C(O)C(=O)F.CO | 10.6 ± 0.6 | 62.3 ± 0.6 | loss of methanol |
| COC[C@H]1O[C@]1(O)F | 25.6 ± 0.6 | 62.6 ± 0.6 |  |
| COCC(O)=C=O.F | 39.4 ± 0.6 | 64.3 ± 0.6 | loss of hydrogen fluoride |
| COCC(O)F.[C-]#[O+] | 10.1 ± 0.6 | 71.8 ± 0.6 | loss of carbon monoxide |
| COC/C(O)=C(\O)F | 22.6 ± 0.6 | 85.2 ± 0.6 | [1,3] hydrogen shift |


**C=C(O)C=C=O**

| product | reaction energy (kcal/mol) | barrier (kcal/mol) | kind |
|---|---|---|---|
| O=C1C=C(O)C1 | -0.8 ± 0.2 | 24.8 ± 0.2 | ring closure (ring of 4) |
| C=C=CC(=O)O | -5.8 ± 0.2 | 46.0 ± 0.3 | [1,3] shift of a group |
| CC(=O)C=C=O | -14.9 ± 0.2 | 52.0 ± 0.2 | [1,3] hydrogen shift |
| C=C=O.C=C=O | 17.7 ± 0.2 | 58.5 ± 0.2 | loss of ketene |
| O=CC1CC1=O | 16.1 ± 0.2 | 65.2 ± 2.0 |  |
| C#CO.C=C=O | 51.3 ± 0.2 | 65.3 ± 0.2 | loss of ketene |


**C1=[S+][SiH-]O1.C=C(P)C#CBr**

| product | reaction energy (kcal/mol) | barrier (kcal/mol) | kind |
|---|---|---|---|
| C=C(P)C1=C(Br)[SiH]1OC=S | -46.7 ± 0.7 | -1.8 ± 0.7 |  |


**O=C[SiH2]C1=NC1**

| product | reaction energy (kcal/mol) | barrier (kcal/mol) | kind |
|---|---|---|---|
| [C-]#[N+]C[SiH2]C=O | -17.1 ± 0.4 | 23.5 ± 0.4 |  |
| C=C=N[SiH2]C=O | -31.4 ± 0.4 | 43.4 ± 2.0 |  |
| O/C=[SiH]\C1=NC1 | 17.8 ± 0.5 | 56.6 ± 0.5 | [1,3] hydrogen shift |
| CN=C=[SiH]C=O | -3.2 ± 0.4 | 66.5 ± 0.4 |  |
| O=C/[SiH]=C1/CN1 | 19.0 ± 0.4 | 67.4 ± 0.4 | [1,3] hydrogen shift |


**CC(=N)OC=O.NCO/C=C\O**

| product | reaction energy (kcal/mol) | barrier (kcal/mol) | kind |
|---|---|---|---|
| C[C@](N)(OC=O)[C@@H](C=O)OCN | -23.8 ± 0.8 | 29.6 ± 0.8 | addition |
| CC(=N)O.O=CNCO/C=C\O | -7.5 ± 0.8 | 32.7 ± 0.8 |  |
| CC(=N)OC(O)O/C=C\OCN | -3.7 ± 0.8 | 45.2 ± 0.9 | addition |
| C=C(NC(O)COCN)OC=O | -12.8 ± 0.8 | 46.7 ± 0.8 | addition |


**C=C1SCN1C**

| product | reaction energy (kcal/mol) | barrier (kcal/mol) | kind |
|---|---|---|---|
| C=C=NC.C=S | 29.4 ± 0.5 | 42.6 ± 0.5 | retro-[2+2] cycloaddition |
| CC1=[N+](C)[CH-]S1 | 20.4 ± 0.5 | 76.5 ± 0.4 | [1,4] hydrogen shift |
| C=C1SN1CC | 15.6 ± 0.4 | 82.0 ± 0.4 |  |


**C#C[C@](Cl)(CC)[C@H](C)CC**

| product | reaction energy (kcal/mol) | barrier (kcal/mol) | kind |
|---|---|---|---|
| CCC(=C=CCl)C(C)CC | -2.4 ± 0.7 | 51.9 ± 0.7 | [1,3] shift of a group |
| C#C/C(CC)=C(/C)CC.Cl | 11.5 ± 0.7 | 54.9 ± 0.7 | loss of hydrogen chloride |
| C=C.C=C=C(Cl)C(C)CC | 24.3 ± 0.7 | 61.6 ± 0.7 | loss of ethylene |
| C#C.C/C=C(/Cl)C(C)CC | 24.7 ± 0.7 | 102.8 ± 0.7 | loss of acetylene |


**CC/C=C\C(=O)C(Br)=C=S**

| product | reaction energy (kcal/mol) | barrier (kcal/mol) | kind |
|---|---|---|---|
| C/C=C/C=C(\O)C(Br)=C=S | 7.1 ± 0.7 | 33.0 ± 0.7 | [1,5] hydrogen shift |